Isomers, calculated energies in kcal/mol (electronic energies, gas phase; best shapes found; ±0.6 kcal/mol)

CC(=O)OC(S)C=N < CC(=O)O/C=N/CS < CC(=O)O[C@H]1N[C@H]1S < C[C@@]1(O)O[C@H]2N[C@H]2S1 < C=C(O)O[C@H]1N[C@H]1S
0, 1, 15, 21, 41

C/C=N/C(C)(Br)OC < C=CNC(C)(Br)OC < C/C=N/C(CBr)OC
0, 5, 7

CO/C=N/COc1ccccc1 ≈ CNC(C=O)Oc1ccccc1 < CO[C@H]1N[C@@H]1Oc1ccccc1 < CO[CH-]/[NH+]=C/Oc1ccccc1 < CO[C]C(N)Oc1ccccc1
0, 0, 21, 52, 53

CC(=O)N(CN)C(C)C < C=C(O)N(CN)C(C)C < CC(C)N1CNC1(C)O
0, 27, 29

CC(=N)C=C(C)C < C=C(C)C/N=C/C < C=CC(N)C(=C)C < C=C(C)[C@H]1N[C@@H]1C < C=C(C)[CH-]/[NH+]=C\C < C=C(C)[CH-]/[NH+]=C/C
0, 9, 13, 19, 33, 37

C=NC(=C)O < CNC=C=O < CN1CC1=O
0, 8, 13

N=CC(F)C(N)=O < NC(=O)[C@H]1N[C@@H]1F < N/C([O-])=C/[NH+]=C/F < N[C@]1(O)[C@@H]2[C@@H](F)N21
0, 10, 29, 53

C=C1CC[Si](F)([SiH3])C1(C)C < C=C1C[C@H](F)[Si@H]([SiH3])C1(C)C < CC1(C)[C@]2(C)C[C@H](F)[Si@]12[SiH3] < C=C(CCF)C(C)(C)[SiH]=[SiH2] < CC(C)=C(C)CC(F)[SiH]=[SiH2]
0, 55, 79, 92, 93

CCC(CC)B(C)O < CCC(O)CB(C)C < CCB(C)C(O)CC
0, 37, 44

C=CCCC(=N)c1cccs1 < C=CC[C@H]1N[C@H]1c1cccs1 < C[C@@H]1C[C@@H]2[C@H](c3cccs3)N12 < C=CC[CH-]/[NH+]=C/c1cccs1
0, 18, 29, 35